Addition, calculated barrier and reaction energy (gas phase, electronic energies; relative to separate molecules; closed-shell steps only; from a machine-learned potential)

(barrier, reaction energy; kcal/mol)
CC(=O)OC(=O)Cc1ccco1.O=[O+][O-] → CC(=O)OC(=O)/C=C1/C=CC(OOO)O1: 21 ± 2, -40 ± 1
FCc1ccncc1.O=[O+][O-] → OOOc1cc(CF)ccn1: 29 ± 2, -53 ± 1
CC(=O)OC(=O)CCC#N.NO → CC(O)(NO)OC(=O)CCC#N: 31 ± 1, -10 ± 1
C=CCC(=O)OC(C)=O.F → C=CCC(=O)OC(C)(O)F: 32 ± 1, -11 ± 1
C=CO.CC(=O)OC(=O)CF → C=COC(C)(O)OC(=O)CF: 40 ± 1, -9 ± 1
C#N.CC(=O)CC(=O)OC(C)=O → C=C(CC(=O)OC(C)=O)OC=N: 41 ± 1, 6 ± 1
C=CCCC(=O)OC(C)=O.F → CC(=O)OC(=O)CCC(C)F: 42 ± 1, -18 ± 1
CC#CCF.CO → CO/C(C)=C/CF: 43 ± 1, -34 ± 1
C=[N+]=[N-].CC#CCF → CC(=C=CF)[N+](C)=[N-]: 45 ± 1, 8 ± 1
N#CCCF.NN → N=C(CCF)NN: 50 ± 1, -17 ± 1
NC(=O)CF.c1ccoc1 → N/C(=C\F)OC1C=COC1: 56 ± 1, 30 ± 1
C=P.CP(C)CF → CPC(F)P(C)C: 73 ± 1, -29 ± 1
C=COC.CSCF → CO[C@@H](C)[C@H](F)SC: 79 ± 1, -24 ± 1
CC(=O)OC(=O)CC(F)F.CN(C)C → CN(C)CC(C)(O)OC(=O)CC(F)F: 81 ± 1, -12 ± 1
C#CCCF.Oc1ccccc1 → C=C(CCF)C1C=C=CC=C1O: 99 ± 1, 38 ± 1